Easiest reactions found, calculated (gas phase, no zero-point energy; reactants and products apart; closed-shell steps only; from a machine-learned potential)

**O=C(F)C1=C(Br)CNCC1**

| product | barrier (kcal/mol) | reaction energy (kcal/mol) |
|---|---|---|
| C=C/C(C(=O)F)=C(/Br)CN | 66.5 ± 0.7 | 15.8 ± 0.7 |
| C=NCC(Br)C(=C)C(=O)F | 73.8 ± 0.7 | 15.4 ± 0.7 |
| C=C(Br)C(CC=N)C(=O)F | 81.5 ± 0.7 | 10.3 ± 0.7 |
| O/C(F)=C1/CCN2CC12Br | 84.4 ± 0.7 | 32.6 ± 0.7 |
| Br.O=C(F)C1=C=CNCC1 | 92.2 ± 0.7 | 48.0 ± 0.8 |

**C=CC(=C)C.CO/C=C/C#N**

| product | barrier (kcal/mol) | reaction energy (kcal/mol) |
|---|---|---|
| CO[C@H]1CC=C(C)C[C@@H]1C#N | 27.8 ± 0.8 | -39.0 ± 0.8 |
| CO/C=C/C1=NCC=C(C)C1 | 32.2 ± 0.8 | -23.8 ± 0.8 |
| C=CC(=C)CC(=N)/C=C/OC | 40.7 ± 0.8 | -3.9 ± 0.8 |
| C=C(C)[C@H]1CN=C=C[C@@H]1OC | 46.8 ± 0.8 | 24.6 ± 0.8 |
| C/C=C(/C)CCO/C=C/C#N | 52.8 ± 2.1 | -23.3 ± 0.8 |

**C1=CCC=C1.N#C/C=C/c1cccs1**

| product | barrier (kcal/mol) | reaction energy (kcal/mol) |
|---|---|---|
| N#C/C=C/[C@]12C=C[C@H](S1)[C@@H]1C=CC[C@@H]12 | 30.7 ± 1.0 | -3.7 ± 1.0 |